Calculated relative energies of isomers, eV (gas phase, electronic energies; best shapes found; from a machine-learned potential, ±0.03 eV)

C/N=C1/C=CN[SiH](C)S1 < CNC1=CC=N[SiH](C)S1 < C/N=C1/CC=N[SiH](C)S1 < C=N[C@@]12C[C@@H]1N[Si@@H](C)S2 < C=N[C@@]12C[C@@H]1N[Si@H](C)S2 < C=NC(=S)C/C=N\[SiH2]C < C=[SiH]/N=C\CC(=S)NC
0.00, 0.13, 0.27, 0.96, 0.97, 2.16, 2.57

CC(=O)C1(N(N)Cl)SC1(C)C < C=C1C(C)(C)SC1(O)N(N)Cl < CC1(C)S[C@@]2(N(N)Cl)O[C@@]12C
0.00, 0.08, 0.70

O=C(CS)NF < FC1(CS)NO1 < ON/C(F)=C/S < FC1(S)CON1
0.00, 0.19, 0.37, 0.78

Nc1ncccc1CC(=O)O < N=c1[nH]cccc1CC(=O)O < N=C1N=CC=CC1CC(=O)O
0.00, 0.68, 1.36

CO/C(N)=[N+](/NC=O)P[O-] < COC1(N)N(NC=O)P1O < COC(N)(/N=N/C=O)PO
0.00, 0.18, 0.92

CC1CCCC2=C1B2 < BC1=C=C(C)CCC1 < BC(C#CC)CC=C < BC1(C)C#CCCC1
0.00, 1.58, 1.73, 2.31